Computed reactions and their energies (electronic energies, gas phase; relative to separate molecules; ±3 kJ/mol)

Reactions of C=C1NC1=O.OCC(S)CS
→ C=C1N[C@@]1(O)S[C@@H](CO)CS: reaction energy -56 kJ/mol  (addition)
→ C[C@@]1(OC[C@H](S)CS)NC1=O: reaction energy -116 kJ/mol  (addition)

Reactions of Nc1ccc[nH]1.Oc1ccccc1
→ NC1=CC[C@@H]([C@H]2C=CC=CC2=O)N1: reaction energy 56 kJ/mol  (addition)
→ N[C@@H]1C=C[C@@H](c2ccccc2O)N1: reaction energy -16 kJ/mol  (addition)

Reactions of C#C/C(C)=C/F.CC(N)=O
→ CC1=C=C[C@@](C)(N)O[C@H]1F: reaction energy 52 kJ/mol  ([4+2] cycloaddition)

Reactions of C#N.C=Cc1ccc[nH]1
→ C1=CC2N=CCC=C2N1: reaction energy -7 kJ/mol  ([4+2] cycloaddition)
→ C1=CC2C=NCC=C2N1: reaction energy -2 kJ/mol  ([4+2] cycloaddition)
→ N#CC/C=C1\CC=CN1: reaction energy -24 kJ/mol  (addition)
→ C=CC1=NC=CC1C=N: reaction energy 33 kJ/mol  (addition)
→ C=C[C@@H]1C=C[C@@H](C#N)N1: reaction energy 25 kJ/mol  (addition)
→ C=Cc1cccn1C=N: reaction energy -39 kJ/mol  (addition)